Computed reactions and their energies (gas phase, no zero-point energy; products in contact; closed-shell steps only)

**C/N=C1\COC1C(=N)OC**

| product | reaction energy (kcal/mol) | kind |
|---|---|---|
| CNC1=C(C(=N)OC)OC1 | 7.0 ± 0.7 | [1,3] hydrogen shift |

* * *

**C=C(O)C/C(C=O)=C/C**

| product | reaction energy (kcal/mol) | kind |
|---|---|---|
| C/C=C1/CC(=O)CC1O | -12.8 ± 0.4 |  |
| C=C/C(=C\O)CC(=C)O | 10.7 ± 0.4 | [1,5] hydrogen shift |
| C=C1C/C(=C/C)C(O)O1 | -0.1 ± 0.4 |  |
| CCC1(C=O)CC(=O)C1 | -3.0 ± 0.4 |  |
| C[C@@H]1C[C@@]2(O)C[C@@]12C=O | 16.2 ± 0.4 |  |
| C/C=C(\C=O)CC(C)=O | -9.8 ± 0.4 | [1,3] hydrogen shift |
| C[C@@H]1CC(=O)C[C@H]1C=O | -22.3 ± 0.4 |  |

* * *

**C#CCCC(=C)[O-]**

| product | reaction energy (kcal/mol) | kind |
|---|---|---|
| [CH-]=C1CCC(=C)O1 | 18.0 ± 0.3 | ring closure (ring of 5) |
| [CH-]=C=CCC(=C)O | 19.2 ± 0.3 | [1,4] hydrogen shift |
| C=C1CC[C-]=CO1 | 18.5 ± 0.3 | ring closure (ring of 6) |
| [C-]#CCCC(=C)O | 14.1 ± 0.3 | [1,6] hydrogen shift |
| C#CC[CH-]C(=C)O | 31.0 ± 0.3 | [1,3] hydrogen shift |
| C=C1CCO1.[C-]#C | 51.4 ± 0.3 |  |